Easiest calculated reactions found for CC(=O)OCC(=O)O, by partner (electronic energies, gas phase; reactants and products apart; closed-shell steps only; machine-learned potential)

barrier and reaction energy in kJ/mol
hydrogen sulfide → CC(=O)OCC(O)(O)S   159 ± 3   13 ± 3
methanethiol → CSC(=O)COC(C)=O.O   200 ± 3   4 ± 3
hydrogen fluoride → CC(O)(F)OCC(=O)O   147 ± 3   5 ± 3
formic acid → CC(=O)OCC(O)(O)OC=O   63 ± 2   9 ± 2
2-methoxybutadiene → COC1=CCC(C)(OCC(=O)O)OC1   186 ± 2   -25 ± 2
phosphaethene → CPOC(=O)COC(C)=O   55 ± 3   -140 ± 3
ethanol → CCOC(C)=O.O=C(O)CO   158 ± 2   -14 ± 2
trimethylphosphine → C.CC(=O)OCC(=O)OP(C)C   286 ± 4   -39 ± 4
ozone → CC(=O)OC(OOO)C(=O)O   109 ± 9   -179 ± 2